Computed reactions, easiest found (gas phase, electronic energies; reactants and products apart; ±0.6 kcal/mol)

From Cl.Oc1ccc[nH]1

| product | barrier (kcal/mol) | reaction energy (kcal/mol) |
|---|---|---|
| Cl.O=C1CC=CN1 | 6 | -8 |
| Cl.OC1=NCC=C1 | 12 | 2 |
| OC1=CCC(Cl)N1 | 25 | -2 |

From Cl.N#Cc1ccc[nH]1

| product | barrier (kcal/mol) | reaction energy (kcal/mol) |
|---|---|---|
| N=C(Cl)c1ccc[nH]1 | 27 | -6 |
| N#C[C@@H]1C=C[C@@H](Cl)N1 | 33 | 11 |
| N#CC1=CCC(Cl)N1 | 34 | 5 |
| N#CC1(Cl)C=CCN1 | 34 | 14 |
| N#CC1(Cl)CC=CN1 | 39 | 12 |

From Cl.O=[N+]([O-])c1ccc[nH]1

| product | barrier (kcal/mol) | reaction energy (kcal/mol) |
|---|---|---|
| O=[N+]([O-])C1=CCC(Cl)N1 | 35 | 6 |
| [O-]/[N+](O)=C1/NC=CC1Cl | 37 | 18 |
| O=[N+]([O-])[C@@H]1NC=C[C@H]1Cl | 38 | 5 |
| O=[N+]([O-])C1=CC(Cl)CN1 | 41 | 10 |